Computed reactions, easiest found (gas phase, no zero-point energy; relative to separate molecules; products apart, ions in contact; closed-shell steps only; from a machine-learned potential)

reactant: C=C1COCCN1
product: CC1=NCCOC1
barrier: 251 ± 2 kJ/mol
reaction energy: -26 ± 2 kJ/mol

reactant: C=C1COCCN1
product: C=C(C)NCC=O
barrier: 273 ± 2 kJ/mol
reaction energy: -16 ± 2 kJ/mol

reactant: C=C1COCCN1
product: C=C1CO[CH-]C[NH2+]1
barrier: 339 ± 2 kJ/mol
reaction energy: 325 ± 2 kJ/mol

reactant: C=C1COCCN1
product: C=CNC(=C)CO
barrier: 345 ± 2 kJ/mol
reaction energy: 24 ± 2 kJ/mol

reactant: C=C1COCCN1
product: C1COC2(CC2)N1
barrier: 349 ± 9 kJ/mol
reaction energy: 46 ± 2 kJ/mol

reactant: C=C1COCCN1
product: C=C=NCC[OH+][CH2-]
barrier: 469 ± 2 kJ/mol
reaction energy: 442 ± 2 kJ/mol

* * *

reactant: C/C(Cl)=N/O.NCC1NS1
product: C/C(=N/O)NCC1NS1.Cl
barrier: 116 ± 3 kJ/mol
reaction energy: -25 ± 3 kJ/mol

reactant: C/C(Cl)=N/O.NCC1NS1
product: C/C(=N/O)N1SC1CN.Cl
barrier: 280 ± 3 kJ/mol
reaction energy: -15 ± 3 kJ/mol

* * *

reactant: C=C1C(=N)C1S.OC1C=C1CS
product: O[C@H]1[C@@H]2CC3=C(N[C@]12CS)[C@H]3S
barrier: 76 ± 4 kJ/mol
reaction energy: -199 ± 4 kJ/mol

* * *

reactant: C[C+](C)CC(F)(F)F
product: CC(C)(F)C[C+](F)F
barrier: 68 ± 2 kJ/mol
reaction energy: 62 ± 2 kJ/mol

reactant: C[C+](C)CC(F)(F)F
product: CC[C+](C)C(F)(F)F
barrier: 152 ± 2 kJ/mol
reaction energy: 55 ± 2 kJ/mol

* * *

reactant: COC[O+](CCCO)COC
product: C=O.COC[O+](C)CCCO
barrier: 252 ± 2 kJ/mol
reaction energy: 26 ± 2 kJ/mol

* * *

reactant: C[C@H]1[C@@H]2C=C(O)OC[C@@]1(C)O2
product: C[C@H]1C=C[C@]2(O)OC[C@@]1(C)O2
barrier: 167 ± 2 kJ/mol
reaction energy: -109 ± 2 kJ/mol

reactant: C[C@H]1[C@@H]2C=C(O)OC[C@@]1(C)O2
product: C[C@H]1[C@H](C=C=O)O[C@]1(C)CO
barrier: 198 ± 2 kJ/mol
reaction energy: 18 ± 2 kJ/mol

reactant: C[C@H]1[C@@H]2C=C(O)OC[C@@]1(C)O2
product: C[C@H]1[C@@H]2CC(=O)OC[C@@]1(C)O2
barrier: 214 ± 2 kJ/mol
reaction energy: -73 ± 2 kJ/mol

reactant: C[C@H]1[C@@H]2C=C(O)OC[C@@]1(C)O2
product: C[C@H]1[C@@]2(O)C=CO[C@]1(C)CO2
barrier: 263 ± 9 kJ/mol
reaction energy: -78 ± 2 kJ/mol

reactant: C[C@H]1[C@@H]2C=C(O)OC[C@@]1(C)O2
product: CC1=COC(O)=C[C@H](O)[C@@H]1C
barrier: 265 ± 2 kJ/mol
reaction energy: -28 ± 2 kJ/mol

reactant: C[C@H]1[C@@H]2C=C(O)OC[C@@]1(C)O2
product: C/C=C(\C)CO/C(O)=C\C=O
barrier: 276 ± 2 kJ/mol
reaction energy: -8 ± 2 kJ/mol

* * *

reactant: C=CCC(=C)C(=C)N
product: C=C1CC(C)CC1=N
barrier: 205 ± 2 kJ/mol
reaction energy: -89 ± 2 kJ/mol

reactant: C=CCC(=C)C(=C)N
product: C=C1CCCCC1=N
barrier: 207 ± 2 kJ/mol
reaction energy: -97 ± 2 kJ/mol

reactant: C=CCC(=C)C(=C)N
product: C=C(N)[C@]12CC[C@H]1C2
barrier: 251 ± 9 kJ/mol
reaction energy: 48 ± 2 kJ/mol

reactant: C=CCC(=C)C(=C)N
product: C=CCC(=C)C(C)=N
barrier: 265 ± 2 kJ/mol
reaction energy: -14 ± 2 kJ/mol

reactant: C=CCC(=C)C(=C)N
product: C=C=C.C=C=C(C)N
barrier: 337 ± 2 kJ/mol
reaction energy: 212 ± 2 kJ/mol

* * *

reactant: CCS/C=C(\N)O
product: CCS/C=C(\[NH3+])[O-]
barrier: 174 ± 2 kJ/mol
reaction energy: 89 ± 2 kJ/mol

reactant: CCS/C=C(\N)O
product: CCSC=C=N.O
barrier: 273 ± 2 kJ/mol
reaction energy: 117 ± 2 kJ/mol

reactant: CCS/C=C(\N)O
product: CC.N=C(O)C=S
barrier: 277 ± 2 kJ/mol
reaction energy: 68 ± 2 kJ/mol

* * *

reactant: C/C=C(\C#CC(O)OC)N=O
product: C=CC(=C=CC(O)OC)N=O
barrier: 205 ± 3 kJ/mol
reaction energy: 15 ± 3 kJ/mol

* * *

reactant: N[C@H]1CC[C@@H]1N=C=O
product: C=C.N/C=C\N=C=O
barrier: 270 ± 9 kJ/mol
reaction energy: 78 ± 2 kJ/mol

reactant: N[C@H]1CC[C@@H]1N=C=O
product: N#CO.NC1C=CC1
barrier: 271 ± 2 kJ/mol
reaction energy: 208 ± 2 kJ/mol

reactant: N[C@H]1CC[C@@H]1N=C=O
product: [NH3+]C1CC/C1=N/[C-]=O
barrier: 293 ± 2 kJ/mol
reaction energy: 278 ± 2 kJ/mol

reactant: N[C@H]1CC[C@@H]1N=C=O
product: N=CCC/C=N/C=O
barrier: 295 ± 2 kJ/mol
reaction energy: 42 ± 2 kJ/mol

reactant: N[C@H]1CC[C@@H]1N=C=O
product: OC1=N[C@H]2CC[C@@H]2N1
barrier: 320 ± 2 kJ/mol
reaction energy: 155 ± 2 kJ/mol

reactant: N[C@H]1CC[C@@H]1N=C=O
product: N=C=O.NC1C=CC1
barrier: 328 ± 2 kJ/mol
reaction energy: 105 ± 2 kJ/mol

reactant: N[C@H]1CC[C@@H]1N=C=O
product: N=CCCCN=C=O
barrier: 369 ± 2 kJ/mol
reaction energy: -19 ± 2 kJ/mol

reactant: N[C@H]1CC[C@@H]1N=C=O
product: CCC(C=N)N=C=O
barrier: 380 ± 2 kJ/mol
reaction energy: -32 ± 2 kJ/mol

* * *

reactant: CCC(F)Cl
product: C/C=C\F.Cl
barrier: 248 ± 2 kJ/mol
reaction energy: 84 ± 1 kJ/mol

reactant: CCC(F)Cl
product: C/C=C/F.Cl
barrier: 249 ± 2 kJ/mol
reaction energy: 87 ± 1 kJ/mol

reactant: CCC(F)Cl
product: C/C=C\Cl.F
barrier: 279 ± 1 kJ/mol
reaction energy: 61 ± 2 kJ/mol

reactant: CCC(F)Cl
product: C/C=C/Cl.F
barrier: 280 ± 1 kJ/mol
reaction energy: 63 ± 1 kJ/mol

reactant: CCC(F)Cl
product: CC(Cl)CF
barrier: 327 ± 2 kJ/mol
reaction energy: 5 ± 1 kJ/mol

reactant: CCC(F)Cl
product: CC(F)CCl
barrier: 344 ± 2 kJ/mol
reaction energy: 0 ± 1 kJ/mol

reactant: CCC(F)Cl
product: C=CF.CCl
barrier: 418 ± 1 kJ/mol
reaction energy: 119 ± 1 kJ/mol

reactant: CCC(F)Cl
product: C=CCl.CF
barrier: 467 ± 2 kJ/mol
reaction energy: 130 ± 1 kJ/mol

* * *

reactant: C1=C2NC12.OC1=C(Cl)OC1
product: O=C1CO[C@]1(Cl)[C@H]1C=CN1
barrier: -7 ± 3 kJ/mol
reaction energy: -407 ± 3 kJ/mol

reactant: C1=C2NC12.OC1=C(Cl)OC1
product: O[C@]1([C@@]23C=C2N3)CO[C@@H]1Cl
barrier: 40 ± 3 kJ/mol
reaction energy: -178 ± 3 kJ/mol